[2+2] cycloaddition: 6 computed examples (electronic energies, gas phase; relative to separate molecules; closed-shell steps only; machine-learned potential)

barrier in kJ/mol
- C=P(C)(C)C.CC(=O)OCBr → CC1(OCBr)CP(C)(C)(C)O1: 11 ± 3
- BO.COC(=O)CC(F)F → COC1(CC(F)F)O[BH2-][OH+]1: 78 ± 3
- C=CC=C.CC(=O)OCC(F)(F)F → C=C[C@H]1CO[C@]1(C)OCC(F)(F)F: 265 ± 4
- C=P.CC(=O)OCC1CCC1 → CC1(OCC2CCC2)CPO1: 145 ± 3
- C=CO.CC(=O)OCCO → C[C@]1(OCCO)OC[C@H]1O: 289 ± 2
- BO.COCOC(C)=O → COCOC1(C)O[BH2-][OH+]1: 75 ± 3